Addition, calculated (gas phase, electronic energies; relative to separate molecules; closed-shell steps only; ±3 kJ/mol)

(barrier, reaction energy; kJ/mol)
Cc1nccn1O.NPC1CC1=S → CC1=NC=C[N+]1(O)C1([S-])CC1PN: 101, 63
C=C(S)NN.O=C(Cl)OCF → N/N=C(/S)CC(O)(Cl)OCF: 131, -62
O=c1[nH][nH]nc1Cl.OC(F)OCF → O[C@@]1(O[C@H](F)OCF)NNN=C1Cl: 132, 29
C=C(N)CF.CC=C(Cl)Cl → CC(CC(=N)CF)C(Cl)Cl: 133, -108
CN(F)C(N)=O.Cl/C=C1\NO1 → CN(F)C(N)(O)N1O/C1=C/Cl: 136, 17
C=C(F)C(C)C.O/C=C(/Cl)CO → CC(C)[C@@H](F)C[C@@](Cl)(C=O)CO: 154, -139
CC(F)(F)C#N.S=C=NC=S → CC(F)(F)C(=N)C(=S)N=C=S: 175, -62
CC(C)(C)C=O.ClP[C@@H]1N[C@H]1Cl → CC(C)(C)COP(Cl)[C@@H]1N[C@H]1Cl: 179, -136
CN(F)C(N)=O.Cl/C=C1\NO1 → CN(F)C(=N)O[C@@H](Cl)[C@@H]1NO1: 239, -25
C/C=C(\O)CS.C=NP(C)CC → C/C=C(\O)CSN(C)P(C)CC: 321, -65